Calculated barriers (gas phase, no zero-point energy; relative to separate molecules; ±4 kJ/mol)

reactant: N=c1ccss1.ON1C/C1=C\S
product: N=C1SSC[C@H]1[C@@]1(C=S)CN1O
barrier: 136 kJ/mol